Lowest calculated barriers found (electronic energies, gas phase; products apart; from a machine-learned potential, ±0.8 kcal/mol)

reaction, reaction energy, barrier (kcal/mol)
CC/C(CO)=C(/SN)C(C)=O -> C/C=C(CO)\C(SN)=C(\C)O | 3 | 32
CC/C(CO)=C(/SN)C(C)=O -> C/C=C(CO)/C(SN)=C(/C)O | 5 | 34
CC/C(CO)=C(/SN)C(C)=O -> CC/C(=C\O)C(=S)C(C)=O.N | -2 | 43
CC/C(CO)=C(/SN)C(C)=O -> CCC1(/C(SN)=C(/C)O)CO1 | 13 | 43
CC/C(CO)=C(/SN)C(C)=O -> C/C(O)=C(\SN)C1(CO)CC1 | 13 | 62